Easiest reactions found, calculated (gas phase, electronic energies; reactants and products apart; ±0.6 kcal/mol)

{"reactant": "CN(CC(N)N)SCN", "reactions_kcal_mol": [{"product": "CNCC(N)N.NC=S", "barrier": 54.7, "reaction_energy": -3.9}, {"product": "CN(CC=N)SCN.N", "barrier": 59.3, "reaction_energy": 14.1, "type": "loss of ammonia"}, {"product": "CN(CSN)CC(N)N", "barrier": 78.9, "reaction_energy": -1.2}, {"product": "C=C(N)N.CNSCN", "barrier": 89.8, "reaction_energy": 9.4}]}

{"reactant": "CC1=C(O)CSC1F", "reactions_kcal_mol": [{"product": "Cc1cscc1O.F", "barrier": 48.9, "reaction_energy": -3.0, "type": "loss of hydrogen fluoride"}, {"product": "C=C1C(=O)CSC1F.[H][H]", "barrier": 63.9, "reaction_energy": 30.1, "type": "loss of hydrogen"}, {"product": "C[C@H]1C(=O)CS[C@@H]1F", "barrier": 69.5, "reaction_energy": -7.0}, {"product": "C=C(O)/C(C)=C(/F)S", "barrier": 70.9, "reaction_energy": 21.2}, {"product": "C=C(O)C(C)C(F)=S", "barrier": 72.0, "reaction_energy": 15.2}, {"product": "C/C(=C/F)C(=O)CS", "barrier": 89.2, "reaction_energy": 11.6}, {"product": "CSC(F)C(C)=C=O", "barrier": 89.6, "reaction_energy": 17.7}]}

{"reactant": "C/C(Cl)=C(\\S)CN(C)CO", "reactions_kcal_mol": [{"product": "C=O.CNC/C(S)=C(/C)Cl", "barrier": 40.5, "reaction_energy": 16.6, "type": "loss of formaldehyde"}, {"product": "C=C(S)C(C)Cl.C=NCO", "barrier": 60.3, "reaction_energy": 17.1}, {"product": "C[C@H](Cl)[C@@]1(S)CN(C)CO1", "barrier": 63.0, "reaction_energy": -9.7}, {"product": "CN1CO[C@](C)(Cl)[C@H](S)C1", "barrier": 64.0, "reaction_energy": -16.6}]}

{"reactant": "C#CCCNP.C=C(NF)OC", "reactions_kcal_mol": [{"product": "COC(=N)CC=C=CCNP.F", "barrier": 27.7, "reaction_energy": -71.2}]}

{"reactant": "CC(Br)/C(N)=N\\O", "reactions_kcal_mol": [{"product": "Br.C/C=C(/N)N=O", "barrier": 46.9, "reaction_energy": 32.5, "type": "loss of hydrogen bromide"}, {"product": "CC(Br)C(=N)NO", "barrier": 49.9, "reaction_energy": 5.4, "type": "[1,3] hydrogen shift"}, {"product": "Br.C=C/C(N)=N\\O", "barrier": 53.6, "reaction_energy": 21.8, "type": "loss of hydrogen bromide"}, {"product": "N/C(CCBr)=N/O", "barrier": 65.0, "reaction_energy": -2.0}, {"product": "C[C@H](Br)[C@H](N)N=O", "barrier": 80.3, "reaction_energy": 19.8, "type": "[1,3] hydrogen shift"}, {"product": "C.N/C(=C\\Br)N=O", "barrier": 81.6, "reaction_energy": 33.1, "type": "loss of methane"}, {"product": "C.N/C(=C/Br)N=O", "barrier": 88.2, "reaction_energy": 39.8, "type": "loss of methane"}]}

{"reactant": "C=NC(C)C(=C)NCS", "reactions_kcal_mol": [{"product": "C=NC(C)/C(C)=[NH+]/C[S-]", "barrier": 25.6, "reaction_energy": 16.3, "type": "[1,5] hydrogen shift"}, {"product": "C[C@H]1N2CC[C@]12NCS", "barrier": 46.6, "reaction_energy": 15.4}, {"product": "C=NC(=C)C(C)N=C.S", "barrier": 48.2, "reaction_energy": 21.8, "type": "loss of hydrogen sulfide"}, {"product": "C#CNCS.C/C=N/C", "barrier": 81.4, "reaction_energy": 42.5}]}